Ring opening, calculated barrier and reaction energy (gas phase, electronic energies; closed-shell steps only; from a machine-learned potential)

(barrier, reaction energy; kcal/mol)
NC1=C=NBC(F)(F)O1 | NC(=O)C#[N+][BH-]=C(F)F | 3.6 ± 2.1 | -25.5 ± 2.1
FC1(F)[C@@H]2C=C(S)[C@@]21F | FC1=C(S)C=CC1(F)F | 18.7 ± 2.2 | -43.9 ± 0.6
S[C@@H]1C=C2CS[C@H]21 | S/C=C/C1=CSC1 | 19.0 ± 0.5 | -28.0 ± 0.5
ON1CC=C1Cl | C=C/C(Cl)=N/O | 19.5 ± 0.4 | -26.8 ± 0.4
CC1=C(Cl)C(=O)C1P | C/C(=C/P)C(Cl)=C=O | 28.3 ± 0.6 | +10.2 ± 0.6
C=NC1=C(C(=C)O)OC1 | C=NC(=C)C(=O)C(=C)O | 28.7 ± 0.6 | -23.5 ± 0.6
O=C1C(=S)[C@@H]2CS[C@H]12 | O=C1C=[S+]CC=C1[S-] | 30.2 ± 0.6 | +10.4 ± 2.1
NN1COC1=C=CN1CN1 | C=[N+](N)C([O-])=C=CN1CN1 | 33.0 ± 0.7 | -1.0 ± 0.8
CCN1NC1(S)C(=O)F | CC/N=[NH+]/C(S)=C(/[O-])F | 37.7 ± 2.1 | -5.7 ± 0.7
COC1=NC(C)(CO)C1 | C=C(/N=C(/C)CO)OC | 39.5 ± 0.6 | +8.4 ± 0.6
C=C[C@@]1(O)N[C@@H]1Br | C=C[C-](O)/[NH+]=C\Br | 40.5 ± 2.1 | +17.6 ± 0.5
OC1NO1 | [O-]/[NH+]=C\O | 41.1 ± 0.3 | -7.3 ± 0.3